[1,3] hydrogen shift, calculated (gas phase, no zero-point energy; closed-shell steps only; ±3 kJ/mol)

reaction energy, barrier in kJ/mol
- O=C1CC(=O)N(C2CO2)C(=O)N1 → O=C1CC(=O)N(C2CO2)C(O)=N1: +76, 200
- CC(C)N1C(=O)CC(=O)NC1=O → CC(C)N1C(=O)CC(=O)N=C1O: +81, 195
- NC1CN=CCNC1=O → NC1CN=CCN=C1O: +49, 187
- O=C1CC(=O)N(CF)C(=O)N1 → O=c1cc(O)[nH]c(=O)n1CF: +36, 273
- C=CC([O-])(C#N)C=C → C=[C-]C(O)(C#N)C=C: +105, 163
- BCSN(C)NC(=C)N → BCSN(C)[NH2+]C(=C)[NH-]: +179, 224